Calculated reactions, lowest barriers found (gas phase, electronic energies; products apart; from a machine-learned potential, ±0.03 eV)

**CNC(=O)C(N)CC(=O)O**
* CN[C@@]1(O)OC(=O)C[C@@H]1N, barrier 1.70 eV, ΔE +0.59 eV
* C=C(O)O.CNC(=O)C=N, barrier 2.55 eV, ΔE +2.06 eV
* CNC1=C(N)CC(O)(O)O1, barrier 2.58 eV, ΔE +1.56 eV
* C/N=C1\OC(O)(O)CC1N, barrier 2.65 eV, ΔE +1.08 eV
* CNC(=O)C(C)N.O=C=O, barrier 3.33 eV, ΔE -0.17 eV  (loss of carbon dioxide)
* CNC(=O)C(N)C=C=O.O, barrier 3.51 eV, ΔE +1.74 eV  (loss of water)
* CN=C=O.NCCC(=O)O, barrier 4.12 eV, ΔE +0.95 eV